Easiest reactions found, calculated (gas phase, electronic energies; relative to separate molecules; machine-learned potential, ±4 kJ/mol)

reactant: CC#CC(F)Cl.ClCC1=C2[CH-][S+]21
product: CC1=C([C@@H](F)Cl)[C@@]12[CH-][S+]=C2CCl
reaction energy: -243 kJ/mol
barrier: -24 kJ/mol